Calculated relative energies of isomers, kJ/mol (electronic energies, gas phase; best shapes found; from a machine-learned potential)

N#C/C(F)=C(/S)C=N  0
Fc1[c-][nH+]ncc1S  112 ± 2
FC1=C=NNC=C1S  204 ± 2

CCC1CC=CCC1  0
C=CCC/C=C/CC  93 ± 1
CC[C@@]12CC[C@@H]1CC2  123 ± 1

CS[SiH2]CC(C=S)C(C)C  0
CS[C@H]([SiH3])[C@H](C=S)C(C)C  106 ± 3
CSC[C@H](C=S)[C@H](C)C[SiH3]  107 ± 3
CC(C)C1CS[S+](C)[C-]1[SiH3]  182 ± 3

CC(=O)[C@@H]1C=CCC[C@@H]1CO  0
OC[C@@H]1OC[C@H]2CCC=C[C@H]21  24 ± 2
O=CC[C@@H]1C=CCC[C@@H]1CO  37 ± 2
OC/C=C1\C=CCCC1CO  68 ± 2
C1C[C@@H]2CO[C@H](C1)[C@H]2[C@@H]1CO1  88 ± 2
OC[C@H]1CCC=C[C@H]1[C@@H]1CO1  112 ± 2

C[C@H]1CCC=C[C@@H]1[SiH2]F  0
F[C@@H]1[C@H]2CC[C@H](C2)[C@H]1[SiH3]  177 ± 3
FC[C@H]1CCC=C[C@@H]1[SiH3]  219 ± 3
FC[C@H]1CCC[C@@H]2[SiH2][C@H]12  276 ± 3
FC/C=C/CC/C=C\[SiH3]  312 ± 3

N[C@H]1CC[C@H](F)S1  0
N/C=C\CC(F)S  66 ± 2
NC[C@H]1C[C@H](F)S1  72 ± 2
N=CCCC(F)S  72 ± 2

CC(O)(CF)NSP  0
CC(CF)(NO)SP  109 ± 2
CC(CF)([NH2+][O-])SP  197 ± 2

CNC(=O)C(C)=O  0
C/N=C(\O)C(C)=O  47 ± 2
C=C(O)/C(O)=N/C  94 ± 2
C=N/C(O)=C(/C)O  130 ± 2

CP(C)C1C=CCCC1  0
CP1C[C@H]2CCCC[C@H]21  4 ± 3
C=CCC/C=C/P(C)C  89 ± 3
C=CCC(C=C)P(C)C  99 ± 3

CC#CCC(=O)F  0
CC#CC(=O)CF  78 ± 2
CC(=C=C=O)CF  81 ± 2
CC#C/C(O)=C\F  127 ± 2
C=C=C=C(O)CF  153 ± 2
C/C=C1\C(=O)C1F  168 ± 2